Calculated reactions, lowest barriers found (electronic energies, gas phase; products apart; closed-shell steps only; ±0.5 kcal/mol)

reaction, barrier, reaction energy (kcal/mol)
C=C(N)C(C)CO>>CC(=N)C(C)CO,65.4,-6.1
C=C(N)C(C)CO>>C=C(C)C(=C)N.O,73.4,+8.8
C=C(N)C(C)CO>>C=C([NH3+])[C-](C)CO,78.2,+57.8
C=C(N)C(C)CO>>C[C@@H]1COC[C@@H]1N,87.2,-1.4
C=C(N)C(C)CO>>C[C@@H]1COC[C@H]1N,87.3,-1.8
C=C(N)C(C)CO>>C=C(N)C(C)C=O.[H][H],91.2,+24.8
C=C(N)C(C)CO>>C=C(N)CC.C=O,93.2,+20.2